Calculated reactions (gas phase, electronic energies; relative to separate molecules; closed-shell steps only)

reaction, barrier (kJ/mol)
ClC1=CSCS1.SN1CCSC1>>SCCN(S)CC1SC=C(Cl)S1  287 ± 4
CCOC1(O)COOC1=O>>CCOC(O)C=O.O=C=O  92 ± 9
CCOC1(O)COOC1=O>>CCO.O=C1COOC1=O  213 ± 2
CCOC1(O)COOC1=O>>CCOC(=O)COO.[C-]#[O+]  234 ± 2
FN1OC2=C1OCCC2>>O=C1CCCO/C1=N\F  28 ± 3
FN1OC2=C1OCCC2>>FC12CCCOC1=NO2  128 ± 3